Computed reactions and their energies (electronic energies, gas phase; products apart; closed-shell steps only)

Reactions of CC1=CPCC=C1O
1. CC1=C(O)CCP=C1; ΔE = -3.9 ± 0.6 kcal/mol  ([1,5] hydrogen shift)
2. C=C/C(O)=C(/C)C=P; ΔE = 19.2 ± 0.6 kcal/mol  (ring opening)
3. CC1=C(O)C2CP2C1; ΔE = -1.0 ± 0.6 kcal/mol
4. CC1=C(O)C=CPC1; ΔE = 0.9 ± 0.6 kcal/mol  ([1,5] hydrogen shift)

Reactions of C[Si](C)(C)/C=C/[C@H]1C[C@H]1C=O
1. C[Si](C)(C)C/C=C\CC=C=O; ΔE = -2.5 ± 0.8 kcal/mol
2. C[Si](C)(C)/C=C/C/C=C\C=O; ΔE = -3.3 ± 0.8 kcal/mol
3. CC(C=C=O)/C=C/[Si](C)(C)C; ΔE = -3.3 ± 0.8 kcal/mol
4. C[Si](C)(C)C=C=CC/C=C/O; ΔE = 13.6 ± 0.8 kcal/mol
5. C[Si](C)(C)/C=C/C1C/C1=C\O; ΔE = 21.8 ± 0.8 kcal/mol  ([1,3] hydrogen shift)
6. C.C[Si](C)=C/C=C1\CC1C=O; ΔE = 55.3 ± 0.8 kcal/mol  (loss of methane)

Reactions of CC(=O)C1=CCCCC1
1. C=C(O)C1=CCCCC1; ΔE = 12.0 ± 0.4 kcal/mol  ([1,3] hydrogen shift)
2. O=C1CC12CCCCC2; ΔE = 28.1 ± 0.4 kcal/mol
3. C/C(O)=C1\CC[C@H]2C[C@@H]12; ΔE = 23.6 ± 0.4 kcal/mol
4. CC(=O)C1=CC(C)CC1; ΔE = 3.4 ± 0.4 kcal/mol

Reactions of CCOC[C@](C)(C=N)[Si@@H](C)F
1. CCO/C=C(\C)CN[SiH](C)F; ΔE = -14.9 ± 0.8 kcal/mol
2. C=C(COCC)[SiH](C)F.C=N; ΔE = 29.0 ± 0.8 kcal/mol
3. C#N.CCOC[C@@H](C)[Si@@H](C)F; ΔE = 10.9 ± 0.8 kcal/mol  (loss of hydrogen cyanide)

Reactions of CP(C)/C=C\[C@H]1C[C@H]1CC#N
1. C=C(CC#N)C/C=C\P(C)C; ΔE = -8.0 ± 0.8 kcal/mol

Reactions of C/C=C\N(O)SNP
1. C/C=C\N=O.PNS; ΔE = 20.1 ± 0.6 kcal/mol
2. CC/C=N\O.P=[NH+][S-]; ΔE = 5.7 ± 0.6 kcal/mol

Reactions of CNC1=C(C)C(S)C1
1. C=C(NC)/C(C)=C/S; ΔE = -5.9 ± 0.6 kcal/mol  (ring opening)
2. C/[NH+]=C1\C[C@H]([S-])[C@H]1C; ΔE = 30.4 ± 0.6 kcal/mol  ([1,3] hydrogen shift)
3. CN[C@H]1C[C@@H]2S[C@]12C; ΔE = 3.2 ± 0.6 kcal/mol
4. CN/C(C)=C(\C)C=S; ΔE = -14.6 ± 0.6 kcal/mol
5. CN=C=C(C)C(C)S; ΔE = 1.0 ± 0.6 kcal/mol

Reactions of N#CC[C@H]1C[C@H]1/C=C/F
1. N#C/C=C/C/C=C\CF; ΔE = -5.0 ± 0.6 kcal/mol
2. C=C(/C=C/F)CCC#N; ΔE = -9.5 ± 0.6 kcal/mol
3. C#C[C@@H]1C[C@@H]1CC#N.F; ΔE = 22.8 ± 0.6 kcal/mol  (loss of hydrogen fluoride)